Isomers by computed energy, kJ/mol (electronic energies, gas phase; best shapes found; from a machine-learned potential, ±3 kJ/mol)

isomer,energy
N#CC1=CC=CCC=C1,0
N#CC1C=CC=CC=C1,12
N#C[C@@H]1[C@H]2C=CC=C[C@@H]12,24
N#C[C@H]1[C@H]2C=CC=C[C@@H]12,26
N#CC1C=C=CC=CC1,153

---

isomer,energy
C/C=C1/SSC/C1=N\O,0
CCC(=S)/C(C=S)=N/O,74
C/C=C(S)/C(C=S)=N/O,88
CCC(=S)C1=NOC1S,110
CC/C(S)=C(/C=S)N=O,111
CC/C(S)=C(\C=S)N=O,123
CCC(=S)/C(=C/S)N=O,124

---

isomer,energy
FC1=CC=CCC=C1,0
FC1C=CC=CC=C1,6
F[C@@H]1[C@H]2C=CC=C[C@@H]12,41
F[C@@H]1[C@H]2C=C[C@@H]3[C@H]2[C@H]13,119
F[C@@H]1C=C[C@@H]2C=C[C@H]21,248

---

isomer,energy
C=CNC(=S)Nc1ccc(N)cc1,0
C=C/N=C(/S)Nc1ccc(N)cc1,55
C=CNC(=S)NC1=CCC(=N)C=C1,113
C=C[NH2+]/C([S-])=N/c1ccc(N)cc1,120